Calculated relative energies of isomers, kcal/mol (gas phase, electronic energies; best shapes found)

| isomer | energy |
|---|---|
| C1COC2=C(C1)NCCC2 | 0.0 |
| C=CCC1NCCCC1=O | 7.2 ± 0.7 |
| C=CCC1OCCCC1=N | 15.9 ± 0.7 |
| C=NC1=C(CC)OCCC1 | 18.1 ± 0.7 |

---

| isomer | energy |
|---|---|
| C/N=C(\C#N)SC | 0.0 |
| CNCC(=S)C#N | 9.2 ± 0.5 |
| CSC1(C#N)CN1 | 14.4 ± 0.5 |
| C=[S+][C-](C#N)CN | 29.3 ± 0.5 |
| [C]1NCSC12CN2 | 46.0 ± 0.5 |

---

| isomer | energy |
|---|---|
| FCN=C=S | 0.0 |
| N=C(F)C=S | 9.8 ± 0.3 |
| N=CC(F)=S | 11.9 ± 0.4 |
| N=C1SC1F | 23.1 ± 0.3 |
| FC1N=C1S | 32.5 ± 0.3 |
| FC1NC1=S | 33.5 ± 0.3 |

---

| isomer | energy |
|---|---|
| CCC(=O)C(O)(CCl)OC | 0.0 |
| C/C=C(/O)C(O)(CCl)OC | 10.1 ± 0.7 |
| CC[C@]1(O)O[C@@]1(CCl)OC | 17.5 ± 0.7 |